Lowest calculated barriers found (electronic energies, gas phase; products apart; closed-shell steps only)

**CSCC(F)C(=O)Cl**
* CSCC(F)=C=O.Cl, Ea = 57.8 ± 0.6 kcal/mol, reaction energy 39.0 ± 0.6 kcal/mol
* C=C(F)C(=O)Cl.CS, Ea = 64.9 ± 0.6 kcal/mol, reaction energy 22.5 ± 0.6 kcal/mol
* CS/C=C\C(=O)Cl.F, Ea = 66.3 ± 0.6 kcal/mol, reaction energy 4.7 ± 0.6 kcal/mol
* CSC(=O)C(F)CCl, Ea = 71.7 ± 0.6 kcal/mol, reaction energy -3.6 ± 0.6 kcal/mol
* CSCC(F)Cl.[C-]#[O+], Ea = 74.1 ± 0.6 kcal/mol, reaction energy 7.2 ± 0.6 kcal/mol
* C=S.CC(F)C(=O)Cl, Ea = 78.2 ± 2.1 kcal/mol, reaction energy 23.8 ± 0.6 kcal/mol
* CSC/C(F)=C(\O)Cl, Ea = 78.7 ± 0.6 kcal/mol, reaction energy 17.7 ± 0.6 kcal/mol